Isomers, calculated energies in kcal/mol (gas phase, electronic energies; best shapes found; from a machine-learned potential, ±0.6 kcal/mol)

C=C1C[C@@H](C)[C@@H](C)C(C)=N1  0.0
C=C1C[C@@H](C)[C@@H](C)C(=C)N1  3.3
C=C1[C@H](C)[C@H](C)C[C@@H]2CN12  26.7
[CH-]=C1C[C@@H](C)[C@@H](C)C(=C)[NH2+]1  82.0

---

CN1COCNC1=O  0.0
CN(C=O)COC=N  9.8
C=NC(=O)N(C)CO  11.5
CN1COCN=C1O  12.4
CNCOCN=C=O  17.1
COC1=NCOCN1  18.1

---

O=CNC1=CCCC1=O  0.0
O=C=NC1=C(O)CCC1  8.7
Oc1nc2c(o1)CCC2  15.6
O=C/N=C1/CCCC1=O  19.9
CCCC(=C=O)N=C=O  29.9

---

N#CC1NSC1=S  0.0
N#C/C(=C\[S-])[NH+]=S  1.6
N#C[C@@H]1N2S[C@@]12S  28.9
S=C1N=C=CNS1  30.5

---

CCCS(=O)(=O)Cl  0.0
CCC=S(=O)(O)Cl  44.5
C=S(=O)(Cl)OCC  53.1
O=S1(O)(Cl)CCC1  55.6

---

FC(=S)C1=CN=CC1  0.0
FC(=S)C1C=CN=C1  8.9
FC1N=CCC1=C=S  13.7
FC1=C2CC=NC2S1  28.5

---

C/N=C(/F)C=C=C=C=N  0.0
C/N=C(/F)C#CC#CN  2.8
C=NC(F)=C=CC#CN  16.1

---

CC1CSCC1(C)C  0.0
C=C(C)C(C)(C)SC  18.5
CSCC(C)=C(C)C  19.2

---

N=C=C1CN=C(NN)S1  0.0
N=C=C/C=N\C(=S)NN  0.6
N=C=C1CN/C(=N/N)S1  2.2
NNC1=NCC2(C=N2)S1  13.5
N=C=C(S)CN=C=NN  25.8

---

CO[C@@H](Cl)[C@H]1CCS/C1=C\O  0.0
C=C[C@H]([C@H](Cl)OC)[C@@H](S)C=O  15.9
CO[C@@H](Cl)[C@@H]1C(=S)[C@@H](O)[C@H]1C  18.8
C=C[C@@H](/C(S)=C/O)[C@H](Cl)OC  19.2